Computed reactions, easiest found (electronic energies, gas phase; products apart; closed-shell steps only; ±0.6 kcal/mol)

Reactions of C[C@@H](F)[C@@H](CCl)OCO
→ C=O.C[C@@H](F)[C@H](O)CCl: activation energy 49 kcal/mol, energy change 17 kcal/mol  (loss of formaldehyde)
Reactions of N=C1CCCP1CCN
→ N=C1CCCPCCN1: activation energy 62 kcal/mol, energy change 0 kcal/mol
→ NCCP1CCC=C1N: activation energy 71 kcal/mol, energy change 2 kcal/mol  ([1,3] hydrogen shift)
→ N#CCCCPCCN: activation energy 83 kcal/mol, energy change 4 kcal/mol
→ CCCP(C#N)CCN: activation energy 95 kcal/mol, energy change -1 kcal/mol